Loss of acetaldehyde, calculated (electronic energies, gas phase; products apart; closed-shell steps only)

barrier, reaction energy in kJ/mol
C[C@@H](O)[C@@]1(Br)C=N1>>BrC1=NC1.CC=O  252 ± 2  79 ± 2
C[C@@H](O)[C@@]1(Br)C=N1>>BrC1=CN1.CC=O  260 ± 2  229 ± 2
CCO/C(C)=C(\Cl)C(C)SC>>C/C=C(/Cl)C(C)SC.CC=O  310 ± 9  21 ± 3
CC#CO[C@@H]1O[C@H](C)C1=O>>CC#COC1[C]O1.CC=O  348 ± 2  300 ± 2
C=C(N)CC(C)(C)OCC>>C=C(N)CC(C)C.CC=O  381 ± 9  35 ± 3
CCC(C)(C(C)=O)C(N)N>>CC=O.CC[C@@]1(C)N[C@@H]1N  440 ± 9  159 ± 3